Isomers by computed energy, kJ/mol (gas phase, no zero-point energy; best shapes found; ±2 kJ/mol)

C/C=C(\S)C(=O)CN < CCC(=S)/C(O)=C\N < CCC1SNCC1=O < CCC(=S)C(=O)CN < CC/C(S)=C(\[O-])C=[NH2+]
0, 8, 13, 14, 77